Computed reactions and barriers (gas phase, electronic energies; relative to the pair in contact; products in contact)

C=[CH:1][N+:2](=O)[O-].[O-]P(O)(O)=[O:3] → C=[CH:1][O:3]P(=O)(O)O.O=[N:2][O-] (substitution at carbon): broken C1–N2; formed C1–O3; ΔE = 23.7 ± 0.7 kcal/mol, activation energy 51.9 ± 0.7 kcal/mol

* * *

CC(=O)O/[CH:1]=C/[N+](=O)[O-].[BH4-:2] → CC(=O)O[CH2:1]C=[N+]([O-])[O-].[BH3:2] (hydrogen transfer between molecules): broken B2–H3; formed C1–H3; ΔE = 0.9 ± 0.7 kcal/mol, activation energy 8.3 ± 0.7 kcal/mol

CC(=O)O/[CH:1]=[CH:2]/[N+](=O)[O-].[BH4-:3] → CC(=O)O[C@@H:1]1[C@@H:2]([N+](=O)[O-])[BH2-:3]1.[H:4][H:5] (exchange): broken B3–H4, B3–H5; formed C1–B3, C2–B3, H4–H5; ΔE = -15.3 ± 0.7 kcal/mol, activation energy 54.4 ± 0.7 kcal/mol

CC(=O)O/C=C/[N+:1](=O)[O-:2].[BH4-:3] → CC(=O)O/C=C/[N+:1]([O-])([OH:2])[BH3-:3] (addition): broken B3–H4; formed N1–B3, O2–H4; ΔE = -16.3 ± 0.7 kcal/mol, activation energy 62.8 ± 0.7 kcal/mol

* * *

C=[CH:1][N+:2](=O)[O-].[Cl-:3] → C=[CH:1][Cl:3].O=[N:2][O-] (substitution at carbon): broken C1–N2; formed C1–Cl3; ΔE = 15.2 ± 0.4 kcal/mol, activation energy 43.2 ± 0.4 kcal/mol

O=[N+:3]([O-])[CH:2]=[CH2:1].[Cl-:4] → O=[N:3][O-].[CH:1]#[CH:2].[ClH:4] (loss of hydrogen chloride): broken C1–H5, C2–N3; formed H5–Cl4; ΔE = 41.7 ± 0.4 kcal/mol, activation energy 52.8 ± 0.4 kcal/mol

* * *

CC(=O)[O-:2].O=C(O)C/[CH:1]=C/[N+](=O)[O-] → CC(=O)[O:2][CH:1](C=[N+]([O-])[O-])CC(=O)O (addition): formed C1–O2; ΔE = 3.3 ± 0.9 kcal/mol, activation energy 8.9 ± 0.9 kcal/mol